Ring closure (ring of 6): 6 computed examples (electronic energies, gas phase; closed-shell steps only)

barrier, reaction energy in kcal/mol
CC#C/C(C)=C\C(=O)CC>>CCC1=CC(C)=C=C(C)O1  28.4 ± 0.4  18.5 ± 0.4
C=NC1=C(/C=C\C)OC1CC>>CC[C@@H]1OC2=C[C@H](C)CN=C21  56.9 ± 2.2  -13.5 ± 0.8
C=C=C=NC#CN=C>>C=C=C1CN=C=C=N1  58.7 ± 0.6  29.3 ± 2.1
C=C=C=NC#CN=C>>C=NC1=C=NC#CC1  60.7 ± 0.6  46.9 ± 0.6
C=NC#C/C(C)=C\F>>CC1=C=C=NCC1F  81.3 ± 0.6  22.2 ± 0.6
C=C(C)C#CC(C)=N>>CC1=C=C=C(C)NC1  99.3 ± 2.1  43.2 ± 0.6